Calculated barriers (gas phase, no zero-point energy; from a machine-learned potential)

Reactions of OC/C(F)=C1/NO1
- N=C1OC1(F)CO: barrier 53 ± 9 kJ/mol
- O=C1NC1(F)CO: barrier 63 ± 9 kJ/mol
- OC[C@]1(F)[C@@H]2ON21: barrier 288 ± 2 kJ/mol

Reactions of O=C1C[C@]2(O)S[C@H]12
- C=C(O)SC=C=O: barrier 120 ± 2 kJ/mol
- [O-]C1=C[S+]=C(O)C1: barrier 125 ± 9 kJ/mol
- O=C1CC(=O)C1S: barrier 132 ± 2 kJ/mol
- O=C1CC(O)=CS1: barrier 175 ± 2 kJ/mol
- O=C1C=C(O)C1S: barrier 205 ± 2 kJ/mol
- CC(=O)C1SC1=O: barrier 328 ± 2 kJ/mol

Reactions of S[C@H]1CC[C@@H]2CC=C1N2
- C=C[C-]1[NH+]=CCCC1S: barrier 169 ± 3 kJ/mol
- S=CCCC1CC=CN1: barrier 208 ± 9 kJ/mol
- CCC1CC=C(C=S)N1: barrier 312 ± 3 kJ/mol

Reactions of C[C@H](F)[C@](N)(O)C#CO
- CC(F)C(=O)C#CO.N: barrier 169 ± 3 kJ/mol